Easiest reactions found, calculated (gas phase, no zero-point energy; relative to the pair in contact; products in contact; ±3 kJ/mol)

reaction, barrier, reaction energy (kJ/mol)
C=[N+]([O-])[O-].O=[N+]([O-])/C=C/Oc1ccccc1>>C=[N+]([O-])O/C=C\Oc1ccccc1.O=N[O-]  196  43
C=[N+]([O-])[O-].c1ccncc1>>[O-]N([O-])CC1C=CC=[N+]=C1  93  85
C=[N+]([O-])[O-].c1ccncc1>>[CH]N([O-])OC1C=CC=NC1  317  262